Easiest computed reactions found for Cc1ccccn1, by partner (gas phase, no zero-point energy; relative to separate molecules; from a machine-learned potential, ±3 kJ/mol)

- hydrogen chloride → CC1=CC=CC(Cl)N1 (barrier 38 kJ/mol, reaction energy 24 kJ/mol)
- vinyl alcohol → CC1=CC=CC(CC=O)N1 (barrier 86 kJ/mol, reaction energy -6 kJ/mol)
- nitrone → CC1=N[C@@H]2CN(C)O[C@@H]2C=C1 (barrier 104 kJ/mol, reaction energy -3 kJ/mol)
- 1-methoxybutadiene → CO/C=C\[C@@H]1C[C@@H]2C=C[C@H]1C(C)=N2 (barrier 119 kJ/mol, reaction energy -16 kJ/mol)
- isoprene → CC1=CC[C@@H]2C=CC=N[C@]2(C)C1 (barrier 156 kJ/mol, reaction energy -44 kJ/mol)
- dimethylamine → CN(C)C1(C)C=CCC=N1 (barrier 179 kJ/mol, reaction energy 52 kJ/mol)